Calculated reactions, lowest barriers found (gas phase, electronic energies; reactants and products apart; closed-shell steps only)

CCCC(N)C#COC(C)C

| product | barrier (kcal/mol) | reaction energy (kcal/mol) |
|---|---|---|
| C=CC.CCCC(N)C=C=O | 34 ± 1 | -10 ± 1 |
| C=CC.CC(C)OC=C=CN | 53 ± 1 | 15 ± 1 |
| C#COC(C)C.CCCC=N | 75 ± 1 | 21 ± 1 |
| CC(C)OC#CC=N.CCC | 107 ± 1 | 17 ± 1 |

C=C(Br)CCS.CC(F)C(=N)S

| product | barrier (kcal/mol) | reaction energy (kcal/mol) |
|---|---|---|
| C[C@@H](F)C(=S)NC[C@H](Br)CCS | 33 ± 1 | -34 ± 1 |

OC(=C=S)N1CO1

| product | barrier (kcal/mol) | reaction energy (kcal/mol) |
|---|---|---|
| [O-]/C(C#[S+])=N\CO | 2 ± 1 | -35 ± 1 |
| O=C/N=C(/O)C=S | 4 ± 2 | -78 ± 1 |
| OC1=NCOC1=S | 6 ± 2 | -91 ± 1 |

C=CP(C)C.OBCC=S

| product | barrier (kcal/mol) | reaction energy (kcal/mol) |
|---|---|---|
| CP(C)CCB(O)CC=S | 17 ± 1 | -34 ± 1 |
| CP(C)CCOBCC=S | 61 ± 1 | -14 ± 1 |

C=C=CC1C=C1N

| product | barrier (kcal/mol) | reaction energy (kcal/mol) |
|---|---|---|
| C=C/C=C/C=C=N | 42 ± 1 | -42 ± 1 |
| C#C/C=C/C(=C)N | 64 ± 1 | -34 ± 1 |

CS[C@@]1([C@@H](C)F)[C@@H](C)[C@]1(C)N

| product | barrier (kcal/mol) | reaction energy (kcal/mol) |
|---|---|---|
| CC[C@](SC)(C(C)=N)[C@@H](C)F | 63 ± 2 | -11 ± 1 |
| C.CS[C@]1([C@@H](C)F)C(=N)[C@@H]1C | 97 ± 2 | 28 ± 1 |